Loss of hydrogen cyanide: 12 computed examples (gas phase, electronic energies; products apart; closed-shell steps only; from a machine-learned potential)

barrier, reaction energy in kcal/mol
- C=C(CN)N(CC)OC=N → C#N.C=C(CN)N(O)CC: 67.9 ± 0.7, 12.4 ± 0.7
- C=NC(=O)/N=N\CC(=C)C → C#N.C=C(C)CNN=C=O: 36.6 ± 0.7, -4.9 ± 0.7
- C=NC(=S)/C=C/C → C#N.CCC=C=S: 62.5 ± 0.5, 15.7 ± 0.5
- CCC(CC=N)OCBr → C#N.CCC(C)OCBr: 101.2 ± 0.7, 6.7 ± 0.6
- Cl/C=C1/CCN=CO1 → C#N.O=C1CCC1Cl: 81.7 ± 2.1, 16.1 ± 0.6
- C#CC1(N=C)CC1 → C#N.C=C=C1CC1: 49.0 ± 0.5, 13.0 ± 0.5
- B[Si](C)(NC=C)NC=N → B[Si](C)(N)NC=C.C#N: 71.9 ± 0.6, 14.2 ± 0.6
- C=NO/C(CC)=C(\N)NC=N → C#N.C=NOC(CC)C(=N)N: 39.4 ± 0.8, 2.2 ± 0.8
- C=NN=C=NC1(Cl)CN1 → C#N.N#CNC1(Cl)CN1: 36.6 ± 0.7, -23.3 ± 0.7
- N=COC1=CCOC1 → C#N.O=C1CCOC1: 36.1 ± 0.6, -3.6 ± 0.6
- CNCCN(C)C=N → C#N.CNCCNC: 67.3 ± 0.6, 18.4 ± 0.6
- C=NCC(=S)Cl → C#N.C=C(S)Cl: 38.3 ± 0.4, 6.0 ± 0.4